Computed activation energies (electronic energies, gas phase; closed-shell steps only; from a machine-learned potential)

reactant: CC(C)(N)[C:1](=N)[C:2](C)(C)[OH:3]
product: CC(C)(N)[CH:1]=N.C[C:2](C)=[O:3]
bonds: broken C1–C2, O3–H4; formed C1–H4
barrier: 87.9 ± 0.7 kcal/mol

* * *

reactant: C=C(Cl)[C:1]1(C)[CH2:2][O:3]1
product: C=C(Cl)[CH:1](C)[CH:2]=[O:3]
bonds: broken C1–O3, C2–H4; formed C1–H4
barrier: 53.7 ± 2.1 kcal/mol

reactant: C[C:2]1(C(Cl)=[CH2:1])O[CH2:3]1
product: C[C:2]1=C(Cl)[CH2:1][CH2:3]O1
bonds: broken C2–C3; formed C1–C3
barrier: 55.2 ± 0.5 kcal/mol

reactant: C=C(Cl)[C:1]1([CH3:2])C[O:3]1
product: C=C(Cl)[C:1](C[OH:3])=[CH2:2]
bonds: broken C1–O3, C2–H4; formed O3–H4
barrier: 61.6 ± 0.5 kcal/mol

reactant: C[C:2]1(C(Cl)=[CH2:1])C[O:3]1
product: C[C:2]1(C[OH:3])C(Cl)=[CH:1]1
bonds: broken C1–H4, C2–O3; formed C1–C2, O3–H4
barrier: 68.0 ± 0.5 kcal/mol

reactant: CC1([C:2](=[CH2:1])[Cl:3])CO1
product: CC1([C:2]#[CH:1])CO1.[ClH:3]
bonds: broken C1–H4, C2–Cl3; formed Cl3–H4
barrier: 73.7 ± 0.5 kcal/mol

reactant: C=[C:1]([Cl:2])[C:3]1(C)O[CH2:4]1
product: C=[C:1]1[C:3](C)([Cl:2])O[CH2:4]1
bonds: broken C1–Cl2, C3–C4; formed C1–C4, Cl2–C3
barrier: 81.9 ± 0.5 kcal/mol

* * *

reactant: CC(=C=[NH:2])C(C)=[NH:1]
product: C/C(C#[N:2])=C(\C)[NH2:1]
bonds: broken N2–H3; formed N1–H3
barrier: 44.0 ± 0.5 kcal/mol

reactant: C[C:1](=[NH:2])[C:3](C)=C=[NH:4]
product: C[C:1]#[N:2].C[C:3]#C[NH2:4]
bonds: broken C1–C3, N2–H5; formed N4–H5
barrier: 48.3 ± 0.5 kcal/mol

reactant: CC(=C=[NH:2])C(C)=[NH:1]
product: CC1=[C-][NH2+:2][N:1]=C1C
bonds: broken N1–H3; formed N1–N2, N2–H3
barrier: 54.4 ± 0.5 kcal/mol

reactant: CC(=N)[C:1](C)=[C:2]=[NH:3]
product: CC(=N)[C:1]1(C)[CH:2]=[N:3]1
bonds: broken N3–H4; formed C1–N3, C2–H4
barrier: 64.0 ± 0.5 kcal/mol

reactant: CC(=C=N)C([CH3:1])=[NH:2]
product: CC(=C=N)C(=[CH2:1])[NH2:2]
bonds: broken C1–H3; formed N2–H3
barrier: 66.6 ± 0.5 kcal/mol

reactant: CC(=C=N)[C:2]([CH3:1])=[NH:3]
product: CC(=C=N)[C:2]#[N:3].[CH4:1]
bonds: broken C1–C2, N3–H4; formed C1–H4
barrier: 92.6 ± 2.1 kcal/mol